Easiest reactions found, calculated (electronic energies, gas phase; products apart; closed-shell steps only; machine-learned potential)

**C[SiH2]SBO**
  C[SiH]1[OH+][BH2-]S1   Ea = 40.2 ± 0.4 kcal/mol   ΔE 12.6 ± 0.3 kcal/mol
  C[SiH]1SB1O.[H][H]   Ea = 59.4 ± 0.3 kcal/mol   ΔE 37.6 ± 0.3 kcal/mol

**CN1CC=C[C@H]2NC[C@H]21**
  C=C/C=C\NC/C=N/C   Ea = 38.7 ± 0.7 kcal/mol   ΔE -0.2 ± 0.7 kcal/mol
  C=N.CN1C=CC=CC1   Ea = 51.1 ± 2.1 kcal/mol   ΔE 6.8 ± 0.7 kcal/mol
  C=NC1C=CCN(C)C1   Ea = 72.3 ± 0.7 kcal/mol   ΔE -7.0 ± 0.6 kcal/mol

**CC(F)S(C)(=O)=O**
  C=S(=O)(O)C(C)F   Ea = 63.6 ± 0.5 kcal/mol   ΔE 46.3 ± 0.5 kcal/mol
  C=CS(C)(=O)=O.F   Ea = 65.1 ± 0.5 kcal/mol   ΔE 14.8 ± 0.5 kcal/mol
  CC(F)=S(C)(=O)O   Ea = 68.5 ± 0.5 kcal/mol   ΔE 57.0 ± 0.5 kcal/mol
  CC1OS1(C)(=O)F   Ea = 73.9 ± 0.5 kcal/mol   ΔE 45.3 ± 0.5 kcal/mol

**FC(F)C(F)CC1CC1**
  C=CCCC(F)C(F)F   Ea = 70.9 ± 2.1 kcal/mol   ΔE -5.6 ± 0.6 kcal/mol
  F.FC(F)=CCC1CC1   Ea = 76.0 ± 0.6 kcal/mol   ΔE 17.9 ± 0.6 kcal/mol
  F.F/C=C(\F)CC1CC1   Ea = 76.3 ± 0.6 kcal/mol   ΔE 22.9 ± 0.6 kcal/mol
  F.F/C=C(/F)CC1CC1   Ea = 76.5 ± 0.6 kcal/mol   ΔE 23.2 ± 0.6 kcal/mol
  CC/C=C/C(F)C(F)F   Ea = 80.6 ± 2.1 kcal/mol   ΔE -5.9 ± 0.6 kcal/mol

**NC(=C=S)CP1CC1**
  NC12CP1CCC2=S   Ea = 25.9 ± 0.6 kcal/mol   ΔE -33.0 ± 0.6 kcal/mol
  [NH2+]=C1CP2C[C@H]2[C@@H]1[S-]   Ea = 41.5 ± 0.6 kcal/mol   ΔE -11.9 ± 0.6 kcal/mol
  N=C([C]S)CP1CC1   Ea = 44.3 ± 0.6 kcal/mol   ΔE 32.4 ± 0.6 kcal/mol
  N=C(C=S)CP1CC1   Ea = 50.9 ± 2.1 kcal/mol   ΔE -10.7 ± 0.6 kcal/mol

**C/C=C(/S)CC(N)O**
  C/C=C(/S)CC=O.N   Ea = 42.1 ± 0.6 kcal/mol   ΔE 12.7 ± 0.6 kcal/mol
  CCC(=S)CC(N)O   Ea = 55.1 ± 0.6 kcal/mol   ΔE -3.1 ± 0.6 kcal/mol
  C/C=C(/S)CC=N.O   Ea = 58.6 ± 0.6 kcal/mol   ΔE 14.4 ± 0.6 kcal/mol
  C/C=C(S)\C=C\N.O   Ea = 60.4 ± 0.6 kcal/mol   ΔE 11.9 ± 0.6 kcal/mol
  CC[C@]1(S)C[C@@H](N)O1   Ea = 65.6 ± 0.6 kcal/mol   ΔE 4.8 ± 0.6 kcal/mol
  CC(N)O.CC=C=S   Ea = 78.8 ± 0.6 kcal/mol   ΔE 25.3 ± 0.6 kcal/mol
  C[C@H]1S/C1=C\[C@H](N)O.[H][H]   Ea = 82.1 ± 2.1 kcal/mol   ΔE 41.1 ± 0.6 kcal/mol

**CC(=O)O/C=N/OC(=O)CB(O)O**
  C=C=O.O=C(CB(O)O)O/N=C/O   Ea = 63.6 ± 0.9 kcal/mol   ΔE 26.6 ± 0.9 kcal/mol

**CC(=O)CCC(=O)O/N=C/c1ccc(N)cc1**
  CC(=O)CCC(=O)O/N=C/C1=CCC(=N)C=C1   Ea = 81.1 ± 1.2 kcal/mol   ΔE 27.7 ± 1.2 kcal/mol